Computed reactions, easiest found (gas phase, no zero-point energy; products apart, ions in contact; closed-shell steps only; from a machine-learned potential, ±0.03 eV)

CC(F)COC(=O)CO
- C=O.CC(F)CO.[C-]#[O+]: barrier 2.56 eV   ΔE +1.54 eV
- C=C(C)F.O=C(O)CO: barrier 2.62 eV   ΔE +0.58 eV
- C=CCOC(=O)CO.F: barrier 2.88 eV   ΔE +0.74 eV
- C/C=C/OC(=O)CO.F: barrier 2.90 eV   ΔE +0.64 eV
- CC(F)CO/C(O)=C\O: barrier 3.43 eV   ΔE +1.26 eV
- CC(F)CO.O=C=CO: barrier 3.85 eV   ΔE +2.27 eV
- CC(F)C=O.O[C]CO: barrier 4.65 eV   ΔE +3.57 eV

---

CN(CN)[C@H](F)[C@@H](F)S
- CN(CN)C(F)C=S.F: barrier 2.00 eV   ΔE +0.55 eV
- C[NH+](/C=C(\F)S)CN.[F-]: barrier 2.81 eV   ΔE +1.73 eV
- CN(CN)CF.FC=S: barrier 4.34 eV   ΔE +0.77 eV

---

CC(=C=O)C1=CCCO1
- CC1=C2OCCC2C1=O: barrier 1.13 eV   ΔE +0.44 eV
- C/C=C\C(=O)C(C)=C=O: barrier 2.85 eV   ΔE -0.30 eV
- O=C1C/C1=C1\CCCO1: barrier 2.96 eV   ΔE +1.20 eV
- C/C([C]O)=C1/C=CCO1: barrier 3.21 eV   ΔE +1.88 eV
- C/C(C=O)=C1/C=CCO1: barrier 3.75 eV   ΔE -0.39 eV
- CC(=C=CCC=O)C=O: barrier 3.89 eV   ΔE +0.56 eV
- CC(=C=O)C#CCCO: barrier 4.56 eV   ΔE +1.13 eV